Isomers, calculated energies in kcal/mol (gas phase, no zero-point energy; best shapes found; ±0.7 kcal/mol)

CC(C)(C=O)COCF  0
COC[C@@]1(C)CO[C@H]1F  19
CO/C=C(/C)COCF  19

CC(C)C(=O)CCC=[N+]=O  0
C[C@@H]1O[N+](=O)[C@H]2CC[C@@]12C  7
CC(C)[C@@]12CC[C@@H]1[N+](=O)O2  26